Reactions found by calculation (gas phase, no zero-point energy; products apart; ±0.5 kcal/mol)

reactant: CC[C:1](OC)([NH2:2])[Cl:3]
product: CC[C:1](OC)=[NH:2].[ClH:3]
bonds: broken C1–Cl3, N2–H4; formed Cl3–H4
barrier: 12 kcal/mol
reaction energy: 6 kcal/mol

reactant: CC[C:1](Cl)([NH2:2])[O:3]C
product: CC[C:1](Cl)=[NH:2].C[OH:3]
bonds: broken C1–O3, N2–H4; formed O3–H4
barrier: 59 kcal/mol
reaction energy: 15 kcal/mol

reactant: C[CH2:1][C:2](N)(Cl)[O:3]C
product: C/[CH:1]=[C:2](/N)Cl.C[OH:3]
bonds: broken C1–H4, C2–O3; formed O3–H4
barrier: 70 kcal/mol
reaction energy: 24 kcal/mol